Substituent effects on [R]C1CN1 with silane, calculated (electronic energies, gas phase; reactants and products apart; closed-shell steps only; lowest routes found; machine-learned potential, ±1.8 kJ/mol)

R = chloromethyl: ClCC1CN1.[SiH4] → [H][H].[SiH3]C1(CCl)CN1

| R | barrier (kJ/mol) | reaction energy (kJ/mol) |
|---|---|---|
| methyl | 320 | 26 |
| fluoro | 343 | 32 |
| hydroxymethyl | 337 | 25 |
| methylthio | 323 | 21 |
| propynyl | 324 | 21 |
| chloromethyl | 244 | 25 |